Calculated reaction energies (gas phase, no zero-point energy; products apart; closed-shell steps only; ±1.7 kJ/mol)

Start: CCC(=O)C(O)C1CCC1

| product | reaction energy (kJ/mol) |
|---|---|
| C/C=C(\O)C(O)C1CCC1 | 51 |
| CCC=O.O=CC1CCC1 | 94 |